Loss of nitrogen: 8 computed examples (electronic energies, gas phase; reactants and products apart; machine-learned potential)

reaction energy, barrier in kJ/mol
C=CC(=C=CCC)N=N | C=CC#CCCC.N#N | -230 ± 3 | 44 ± 3
CC#CC[N]([N+]#N)[Mg-]([CH3])[Cl] | CC#C/C=[NH+]\[Mg-]([CH3])[Cl].N#N | -246 ± 3 | 156 ± 9
C=CC(=C=CCC)N=N | CC=C=C=CCC.N#N | -195 ± 3 | 83 ± 3
C/N=N\C(O)F | CC(O)F.N#N | -272 ± 2 | 209 ± 9
C=C1NC1=C.N=NOC(=N)N | C=C1N=C1C.N#N.N=C(N)O | -365 ± 3 | 8 ± 3
N=NCC1CCO1 | C=COCC.N#N | -247 ± 2 | 221 ± 2
CC1(C)CCC(C#N)(N=N)O1 | CC1(C)CCC2(C=N2)O1.N#N | -75 ± 3 | 125 ± 3
CC1(C)CCC(C#N)(N=N)O1 | CC1(C)CCC(=C=N)O1.N#N | -98 ± 3 | 57 ± 3